Lowest calculated barriers found (electronic energies, gas phase; products apart; closed-shell steps only; machine-learned potential, ±2 kJ/mol)

Cn1[c-][n+](C)cc1Cl
- CN1[C]C(Cl)N(C)[C]1: barrier 286 kJ/mol, ΔE = 199 kJ/mol  ([1,2] hydrogen shift)
- C/N=C1\C(Cl)=CN1C: barrier 334 kJ/mol, ΔE = 88 kJ/mol  ([1,2] shift of a group)
- [C-]#[N+]C(C)(Cl)/C=N/C: barrier 339 kJ/mol, ΔE = 29 kJ/mol
- CC#[N+][CH-]/C(Cl)=N/C: barrier 405 kJ/mol, ΔE = 91 kJ/mol
- CN1[C][NH+](C)[C-]=C1Cl: barrier 410 kJ/mol, ΔE = 298 kJ/mol  ([1,2] hydrogen shift)
CC[Si](C)(C)C(C)Cl
- CC[Si](C)(Cl)C(C)C: barrier 227 kJ/mol, ΔE = -125 kJ/mol
- CCC(C)[Si](C)(C)Cl: barrier 228 kJ/mol, ΔE = -133 kJ/mol
- C=C[Si](C)(C)CC.Cl: barrier 229 kJ/mol, ΔE = 83 kJ/mol  (loss of hydrogen chloride)
- C=[Si](C)C(C)Cl.CC: barrier 386 kJ/mol, ΔE = 221 kJ/mol  (loss of ethane)
- C.C=[Si](CC)C(C)Cl: barrier 397 kJ/mol, ΔE = 222 kJ/mol  (loss of methane)
- C.CC/[Si](C)=C(/C)Cl: barrier 399 kJ/mol, ΔE = 213 kJ/mol  (loss of methane)
- CC=[Si](C)C.CCCl: barrier 400 kJ/mol, ΔE = 214 kJ/mol
CC(=O)OC1(O)NC=CCN1
- CC(=O)OC(=O)NC/C=C\N: barrier 172 kJ/mol, ΔE = -22 kJ/mol
- CC(=O)OC1=NC=CCN1.O: barrier 192 kJ/mol, ΔE = 58 kJ/mol  (loss of water)
- CC(=O)OC(=O)NCCC=N: barrier 192 kJ/mol, ΔE = -34 kJ/mol
- CC(=O)O.OC1=NC=CCN1: barrier 248 kJ/mol, ΔE = 12 kJ/mol  (loss of acetic acid)
- CC(=O)O/C(O)=N/CCC=N: barrier 276 kJ/mol, ΔE = 49 kJ/mol